Lowest calculated barriers found (gas phase, no zero-point energy; products apart)

reactant: C=C1CSC1SC
product: C=S.CC1=CSC1
barrier: 194 ± 2 kJ/mol
reaction energy: 116 ± 2 kJ/mol

reactant: C=C1CSC1SC
product: C=C(C=S)CSC
barrier: 240 ± 9 kJ/mol
reaction energy: -4 ± 2 kJ/mol

reactant: C=C1CSC1SC
product: C=C=C.CSC=S
barrier: 273 ± 2 kJ/mol
reaction energy: 124 ± 2 kJ/mol

reactant: B[C@@H]1[C@H]2S[C@@H]2CO[C@@H]1Br
product: B[C@H]1S[C@@H]2CO[C@H](Br)[C@H]12
barrier: 84 ± 3 kJ/mol
reaction energy: -116 ± 3 kJ/mol

reactant: B[C@@H]1[C@H]2S[C@@H]2CO[C@@H]1Br
product: B[C@@H]1[CH-][S+]=CCO[C@@H]1Br
barrier: 101 ± 3 kJ/mol
reaction energy: 35 ± 3 kJ/mol